Calculated start, saddle point and product (gas phase, electronic energies; ±3 kJ/mol)

CC[C@@H](C)[C@](C)(N)C#N → CCC(C)C(C)=N.[C-]#[NH+]

Reactant (Å):
C 1.0 0.3 -2.5
C 0.3 0.7 -1.2
C 0.2 -0.4 -0.2
C 1.6 -0.7 0.4
C -0.9 -0.2 0.9
C -0.6 1.1 1.7
N -0.9 -1.3 1.8
C -2.2 -0.0 0.2
N -3.2 0.0 -0.4
H 1.0 1.1 -3.2
H 2.1 -0.0 -2.3
H 0.5 -0.6 -3.0
H 0.8 1.5 -0.8
H -0.7 1.0 -1.5
H -0.1 -1.4 -0.7
H 2.3 -1.0 -0.3
H 2.0 0.2 0.9
H 1.5 -1.4 1.2
H 0.3 1.0 2.2
H -1.4 1.2 2.4
H -0.6 2.0 1.0
H -1.2 -2.2 1.3
H -1.6 -1.2 2.5

Transition state (Å), 196 kJ/mol above it:
C 1.2 0.2 -2.4
C 0.5 0.6 -1.2
C 0.4 -0.5 -0.1
C 1.7 -0.8 0.5
C -0.6 -0.2 0.9
C -0.7 1.1 1.6
N -1.3 -1.2 1.5
C -2.8 0.3 -0.3
N -3.6 0.2 0.5
H 1.2 1.0 -3.2
H 2.2 -0.1 -2.2
H 0.7 -0.7 -2.9
H 1.0 1.5 -0.7
H -0.6 0.9 -1.4
H 0.0 -1.4 -0.6
H 2.5 -1.1 -0.2
H 2.1 0.1 1.1
H 1.7 -1.6 1.3
H 0.2 1.3 2.1
H -1.5 1.2 2.3
H -0.8 1.9 0.8
H -1.3 -2.1 1.0
H -2.1 -1.0 2.1

Product (Å), at 103 kJ/mol:
C 1.9 -0.3 -2.3
C 0.9 0.3 -1.4
C 0.5 -0.6 -0.2
C 1.7 -0.8 0.7
C -0.7 -0.1 0.5
C -0.7 1.3 1.1
N -1.7 -0.8 0.7
C -5.0 0.7 2.4
N -4.1 0.2 1.9
H 2.1 0.4 -3.2
H 2.9 -0.4 -1.8
H 1.6 -1.2 -2.7
H 1.2 1.3 -1.0
H -0.0 0.5 -2.0
H 0.3 -1.6 -0.6
H 2.5 -1.2 0.2
H 2.1 0.2 1.1
H 1.4 -1.4 1.6
H 0.2 1.5 1.6
H -1.5 1.5 1.7
H -0.7 2.0 0.3
H -1.6 -1.7 0.3
H -3.2 -0.2 1.5

Bond lengths, start to saddle to product (Å; atoms in order): C5-C8 1.49, 2.59, 4.77; N7-H23 1.01, 1.01, 1.77; N9-H23 3.47, 2.50, 1.04